Calculated reactions, lowest barriers found (gas phase, no zero-point energy; reactants and products apart; closed-shell steps only; ±3 kJ/mol)

From NNCCCCF
→ C=CCCNN.F: Ea = 270 kJ/mol, reaction energy +52 kJ/mol  (loss of hydrogen fluoride)
→ C=CCCF.NN: Ea = 287 kJ/mol, reaction energy +82 kJ/mol
→ N.N=CCCCF: Ea = 297 kJ/mol, reaction energy -61 kJ/mol  (loss of ammonia)

* * *

From CC1=COSC1.CSC1=CON1C
→ C=C1CSO[C@H]1[C@@H]1ON(C)[C@H]1SC: Ea = 148 kJ/mol, reaction energy -103 kJ/mol  (addition)

* * *

From CCC(C)(Br)C(=O)B1CO1
→ COB1CCC(C)(Br)C1=O: Ea = 152 kJ/mol, reaction energy -134 kJ/mol
→ CC(C)C(C)(Br)C(=O)B=O: Ea = 242 kJ/mol, reaction energy -148 kJ/mol
→ C=C(Br)CC.[O+]#C[BH-]1CO1: Ea = 243 kJ/mol, reaction energy +132 kJ/mol
→ Br.C/C=C(/C)C(=O)B1CO1: Ea = 259 kJ/mol, reaction energy +84 kJ/mol  (loss of hydrogen bromide)
→ C/C(Br)=C(/O)B1CO1.C=C: Ea = 259 kJ/mol, reaction energy +117 kJ/mol  (loss of ethylene)
→ CCC(C)(Br)C(=O)[BH-]1C=[O+]1: Ea = 284 kJ/mol, reaction energy +113 kJ/mol  ([1,2] hydrogen shift)

* * *

From C=C/C=N\C#CF
→ FC1=C=NC=CC1: Ea = 122 kJ/mol, reaction energy -35 kJ/mol  (ring closure (ring of 6))
→ C=C=CN=C=CF: Ea = 215 kJ/mol, reaction energy -6 kJ/mol  ([1,5] hydrogen shift)
→ C=C[C]NC#CF: Ea = 369 kJ/mol, reaction energy +173 kJ/mol  ([1,2] hydrogen shift)

* * *

From BOC(=C)OC(=S)C(C)=O
→ C=C1OBSC(C(C)=O)O1: Ea = 61 kJ/mol, reaction energy -157 kJ/mol
→ C=C1OBC(S)(C(C)=O)O1: Ea = 86 kJ/mol, reaction energy -99 kJ/mol
→ BOC(=C)OC(=S)C(=C)O: Ea = 298 kJ/mol, reaction energy +15 kJ/mol  ([1,3] hydrogen shift)

* * *

From NOC(N)C1=CCCCC1
→ N=CC1=CCCCC1.NO: Ea = 221 kJ/mol, reaction energy +54 kJ/mol
→ NOC1NC12CCCCC2: Ea = 315 kJ/mol, reaction energy +51 kJ/mol

* * *

From N=C=C=C=CO.NC12O[S+]1[C-]2Cl
→ N=C=C=C(C=O)[C@]1(N)OS[C@H]1Cl: Ea = 67 kJ/mol, reaction energy -192 kJ/mol
→ N=C1C#C[C@H](O)[C@@]2(N)OS[C@@]12Cl: Ea = 86 kJ/mol, reaction energy -112 kJ/mol
→ N=C1C#C[C@H](O)[C@@]2(Cl)SO[C@@]12N: Ea = 98 kJ/mol, reaction energy -102 kJ/mol
→ N=C=C(/C=C/O)C1(Cl)SOC1=N: Ea = 98 kJ/mol, reaction energy -235 kJ/mol

* * *

From CON(C(=O)C=O)C(C)O
→ CON1C(=O)[C@H](O)O[C@@H]1C: Ea = 176 kJ/mol, reaction energy -24 kJ/mol
→ CC=O.CO/N=C(\O)C=O: Ea = 187 kJ/mol, reaction energy +54 kJ/mol  (loss of acetaldehyde)
→ C=O.CC(O)/N=C(/O)C=O: Ea = 218 kJ/mol, reaction energy -51 kJ/mol  (loss of formaldehyde)
→ C=O.CC(O)/N=C(\O)C=O: Ea = 221 kJ/mol, reaction energy -56 kJ/mol  (loss of formaldehyde)